Computed reactions and their energies (gas phase, no zero-point energy; products apart; closed-shell steps only; from a machine-learned potential)

reaction, reaction energy (eV)
CC[C@H](C)[C@@H]1C=C(Cl)C=CN1>>CCC(C)/C=C/C(Cl)=C\C=N  0.55 ± 0.03
CC[C@H](C)[C@@H]1C=C(Cl)C=CN1>>CCC(C)C1=CC(Cl)=CCN1  -0.06 ± 0.03
CC[C@H](C)[C@@H]1C=C(Cl)C=CN1>>CCC(C)C1=[NH+][CH-]C=C(Cl)C1  0.86 ± 0.03
CC[C@H](C)[C@@H]1C=C(Cl)C=CN1>>C[C@H]1CC[C@@H]2C(Cl)=CCN[C@H]12  -0.41 ± 0.03
CC[C@H](C)[C@@H]1C=C(Cl)C=CN1>>CC[C@@]1(C)[C@H]2NCC=C(Cl)[C@H]21  0.62 ± 0.03
CC[C@H](C)[C@@H]1C=C(Cl)C=CN1>>CC[C@H](C)[C@H]1N=C[C@@H]2[C@@H](Cl)[C@@H]21  0.44 ± 0.03
C[C@](F)(OPN)[C@@H](Cl)Br>>CC(=O)C(Cl)Br.NPF  0.09 ± 0.03
C[C@](F)(OPN)[C@@H](Cl)Br>>C/C(OPN)=C(\Cl)Br.F  0.83 ± 0.03
C[C@](F)(OPN)[C@@H](Cl)Br>>C[C@@](O)(F)[C@@H](Cl)Br.N=P  1.90 ± 0.03
C[C@](F)(OPN)[C@@H](Cl)Br>>C=C(OPN)C(Cl)Br.F  0.87 ± 0.03
C[C@](F)(OPN)[C@@H](Cl)Br>>C[C@@](F)(Br)[C@H](Cl)OPN  0.02 ± 0.03
C[C@](F)(OPN)[C@@H](Cl)Br>>C[C@@H](Cl)[C@@](F)(Br)OPN  -0.13 ± 0.03
C[C@](F)(OPN)[C@@H](Cl)Br>>C=C(F)C(Cl)Br.NPO  1.08 ± 0.03
O=C(CS)C(O)CCO>>OCC[C@H](O)[C@]1(O)CS1  0.31 ± 0.03
O=C(CS)C(O)CCO>>O[C@H]1CCO[C@@]1(O)CS  -0.28 ± 0.03
O=C(CS)C(O)CCO>>CSC(=O)C(O)CCO  -0.28 ± 0.03
O=C(CS)C(O)CCO>>CCO.O=CC(=O)CS  0.91 ± 0.03
O=C(CS)C(O)CCO>>C=S.O=CC(O)CCO  1.35 ± 0.03
O=CC(O)C(=O)Cc1ccco1>>O=C/C(O)=C(\O)Cc1ccco1  -0.01 ± 0.02
O=CC(O)C(=O)Cc1ccco1>>O=CC(O)/C(O)=C\c1ccco1  0.20 ± 0.02
O=CC(O)C(=O)Cc1ccco1>>O=C[C@H]1O[C@H]2C=CO[C@@H]2CC1=O  0.93 ± 0.02
O=CC(O)C(=O)Cc1ccco1>>O=CC=O.O=CCc1ccco1  1.18 ± 0.02
N#CCC(O)C(=O)CC(F)F>>C=C=N.O=CC(=O)CC(F)F  1.97 ± 0.03
N#CCC(O)C(=O)CC(F)F>>F.N#CCC(O)C(=O)/C=C/F  0.88 ± 0.03
N#CCC(O)C(=O)CC(F)F>>N#C/C=C/C(=O)CC(F)F.O  0.61 ± 0.03
N#CCC(O)C(=O)CC(F)F>>N=C=CC(O)C(=O)CC(F)F  1.12 ± 0.03
N#CCC(O)C(=O)CC(F)F>>CC#N.O=CC(=O)CC(F)F  0.76 ± 0.03
O=C(COc1ccccc1)C(O)C(F)(F)F>>O/C(COc1ccccc1)=C(/O)C(F)(F)F  0.46 ± 0.05
O=C(COc1ccccc1)C(O)C(F)(F)F>>O/C(=C1/CO[C@H]2C=CC=C[C@@H]2O1)C(F)(F)F  1.57 ± 0.05
O=C(COc1ccccc1)C(O)C(F)(F)F>>O=CC(F)(F)F.O=CCOc1ccccc1  1.18 ± 0.05
CC(=O)C(O)C(=O)O>>C/C(O)=C\O.O=C=O  0.42 ± 0.01
CC(=O)C(O)C(=O)O>>C/C(O)=C/O.O=C=O  0.21 ± 0.01
CC(=O)C(O)C(=O)O>>CC(=O)C=O.O.[C-]#[O+]  1.42 ± 0.01
CC(=O)C(O)C(=O)O>>C/C(O)=C(\O)C(=O)O  0.08 ± 0.02
CCSC(F)(F)Br>>CCC(F)(F)SBr  -0.32 ± 0.02
CCSC(F)(F)Br>>C=C.FC(F)(S)Br  1.18 ± 0.02
CCSC(F)(F)Br>>CCF.FC(=S)Br  0.89 ± 0.02
CCSC(F)(F)Br>>C=C.F.FC(=S)Br  1.57 ± 0.02
O=C(CO)Cc1ccc(F)cc1>>OC/C(O)=C\c1ccc(F)cc1  0.43 ± 0.04
O=C(CO)Cc1ccc(F)cc1>>O/C=C(/O)Cc1ccc(F)cc1  0.57 ± 0.04
O=C(CO)Cc1ccc(F)cc1>>O=C1COC2(C=CC(F)=CC2)C1  1.09 ± 0.04
O=C(CO)Cc1ccc(F)cc1>>OC[C@H]1C=C2C=CC(F)=C[C@@H]2O1  1.57 ± 0.04
O=C(CO)Cc1ccc(F)cc1>>O=C1CO[C@H]2C=C(F)C=C[C@@H]2C1  1.16 ± 0.04
O=C(CO)Cc1ccc(F)cc1>>O=C(/C=C1/C=CC(F)=CC1)CO  1.27 ± 0.04
O=C(CO)Cc1ccc(F)cc1>>C=O.O=CCc1ccc(F)cc1  1.14 ± 0.04
C=C(Cl)C1=C(C)CSN1C>>C=C1CSN(C)/C1=C(/C)Cl  0.11 ± 0.03
C=C(Cl)C1=C(C)CSN1C>>C=C=C1C(=C)CSN1C.Cl  1.41 ± 0.03
C=C(Cl)C1=C(C)CSN1C>>C=C(Cl)/C(=N\C)C(C)C=S  0.23 ± 0.03
C=C(Cl)C1=C(C)CSN1C>>C#CC1=C(C)CSN1C.Cl  1.26 ± 0.03
C=C(Cl)C1=C(C)CSN1C>>CC1=CSN(C)/C1=C(\C)Cl  -0.23 ± 0.03
O=C(CO)C[SiH3]>>C=C(CO)O[SiH3]  -0.28 ± 0.02
O=C(CO)C[SiH3]>>O=C1CO[SiH2]C1.[H][H]  -0.22 ± 0.02
O=C(CO)C[SiH3]>>OC/C(O)=C/[SiH3]  0.48 ± 0.02
O=C(CO)C[SiH3]>>O/C=C(/O)C[SiH3]  0.68 ± 0.02
O=C(CO)C[SiH3]>>CC(=O)C[SiH2]O  -1.92 ± 0.02
CCC(O)C(C)=O>>CC[C@H]1O[C@@]1(C)O  0.84 ± 0.01
CCC(O)C(C)=O>>C=C(O)C(O)CC  0.56 ± 0.01
CCC(O)C(C)=O>>C.CCC=O.[C-]#[O+]  0.81 ± 0.01
CCC(O)C(C)=O>>CC/C(O)=C(/C)O  0.62 ± 0.01
CCC(O)C(C)=O>>C/C=C/C(C)=O.O  0.54 ± 0.01
CCC(O)C(C)=O>>CC.CC(=O)C=O  0.88 ± 0.01
CCC(O)C(C)=O>>CC=O.CCC=O  0.92 ± 0.01